Computed barriers for different R in [R]NC(C)=O with methanethiol (addition) (gas phase, electronic energies; relative to separate molecules; lowest routes found; machine-learned potential, ±2 kJ/mol)

R = methylthio: CS.CSNC(C)=O → CSNC(C)(O)SC

barrier, reaction energy (kJ/mol)
R = cyclobutyl, 131, 21
R = ethyl, 132, 21
R = aminomethyl, 135, 29
R = H, 137, 11
R = propargyl, 138, 20
R = dimethylamino, 138, 12
R = allyl, 138, 25
R = methylthio, 146, 1
R = chloromethyl, 147, 11